Calculated reactions, lowest barriers found (gas phase, electronic energies; reactants and products apart; closed-shell steps only; from a machine-learned potential)

CC[C@H]1O[C@@H](C)CO[C@@]1(N)O
- CC[C@@H](O[C@@H](C)CO)C(N)=O: reaction energy -4.4 ± 0.8 kcal/mol; activation energy 38.1 ± 0.8 kcal/mol
- CC[C@@H](O[C@@H](C)CO)C(=N)O: reaction energy +6.8 ± 0.8 kcal/mol; activation energy 59.8 ± 0.8 kcal/mol
- CC[CH-][OH+]C(C)COC(N)=O: reaction energy +69.8 ± 0.8 kcal/mol; activation energy 72.0 ± 0.8 kcal/mol

* * *

C#C/C(O)=C\O.C#CNOC#C
- C#CNOC1=CC=C=C(O)C1O: reaction energy -46.4 ± 0.9 kcal/mol; activation energy 28.4 ± 0.9 kcal/mol

* * *

C[O+]=C1C=CC2(C=C1)CC2(C)C
- COC12C=C[C+](C=C1)CC2(C)C: reaction energy +67.9 ± 0.5 kcal/mol; activation energy 79.8 ± 0.5 kcal/mol

* * *

OC(=S)C1C=CN1
- O=C([S-])C1CC=[NH+]1: reaction energy +10.8 ± 0.5 kcal/mol; activation energy 27.7 ± 0.5 kcal/mol
- N=C/C=C\C(O)=S: reaction energy -19.8 ± 0.5 kcal/mol; activation energy 35.2 ± 0.5 kcal/mol
- N=C/C=C/C(O)=S: reaction energy -22.6 ± 0.5 kcal/mol; activation energy 38.0 ± 0.5 kcal/mol
- C1=CNC1.O=C=S: reaction energy -6.0 ± 0.5 kcal/mol; activation energy 44.4 ± 0.5 kcal/mol
- O[C@]1(S)[C@H]2C=N[C@H]21: reaction energy +34.3 ± 0.5 kcal/mol; activation energy 49.5 ± 0.5 kcal/mol
- O/C(S)=C1\C=CN1: reaction energy +17.3 ± 0.5 kcal/mol; activation energy 67.7 ± 0.5 kcal/mol

* * *

C=NC1C=CS1.O/C(F)=N/CS
- O=C(F)N(CS)CNC1C=CS1: reaction energy -40.8 ± 0.8 kcal/mol; activation energy 5.5 ± 0.9 kcal/mol
- C=N[C@H]1SC[C@@H]1[C@](O)(F)/N=C/S: reaction energy -31.1 ± 0.9 kcal/mol; activation energy 29.8 ± 0.8 kcal/mol

* * *

O=NC1CCC1.OC1=NS1
- [O-]/[N+](=N\C(O)=S)C1CCC1: reaction energy -49.9 ± 0.7 kcal/mol; activation energy 1.1 ± 2.1 kcal/mol